[1,2] shift of a group: 10 computed examples (gas phase, electronic energies; closed-shell steps only; machine-learned potential)

reaction energy, barrier in kcal/mol
- O=CC1([SiH3])CN1 → [O-]/C=C1\C[NH+]1[SiH3]: 27 ± 1, 28 ± 1
- CN=C=C[C@]1(F)SS[C@H]1CN → CN=C=CC1(F)C(CN)S1=S: 13 ± 1, 33 ± 2
- SN1CNCSS1 → S=S1CNCN1S: 11 ± 1, 34 ± 2
- CC1CNN(C)SC1=C=S → C[N+]#S1=C([C][S-])C(C)CN1: 13 ± 1, 52 ± 2
- CSC(C)(BO)C#CO → CSC(=C=[OH+])/C(C)=[BH-]/O: 17 ± 1, 53 ± 1
- CCCC(C=N)(SC)SC → CCC/C(=C\[NH-])[S+](C)SC: 30 ± 1, 57 ± 2
- C/N=C(\CC(C)F)ON → C/N=C(\CC(C)F)[NH2+][O-]: 23 ± 1, 58 ± 1
- O=[N+]([O-])c1ccc(C[OH+][B-](F)(F)F)cc1 → O=NOc1ccc(C[OH+][B-](F)(F)F)cc1: 0 ± 1, 64 ± 1
- C=C1C(C)CSN1C → C=C1C(C)C/S1=N\C: 45 ± 1, 79 ± 2
- NC1(PS)CCC1 → N[PH](S)=C1CCC1: 24 ± 1, 79 ± 1